Easiest reactions found, calculated (electronic energies, gas phase; reactants and products apart; ±0.6 kcal/mol)

reaction, barrier, reaction energy (kcal/mol)
C=C=C1C(=S)CC=NC1Cl>>C=C=C1C=NC=CC1=S.Cl,33.8,3.2
C=C=C1C(=S)CC=NC1Cl>>C=C1SC2=CC=N[C@@H](Cl)[C@H]12,75.1,-11.5
C/C=C1/[C@H]2C[C@@H]12.C=C(N)N(C)C>>CC=C=CC[C@@H]1C[C@]1(N)N(C)C,50.3,-29.6
CCC(O)(S)CCNC>>CCC(=S)CCNC.O,42.7,14.4
CCC(O)(S)CCNC>>CCC(=O)CCNC.S,48.5,10.5
CCC(O)(S)CCNC>>CC/C(O)=C/CNC.S,57.4,21.5
CCC(O)(S)CCNC>>C/C=C(\O)CCNC.S,57.7,22.3
CCC(O)(S)CCNC>>CC/C(S)=C/CNC.O,72.7,15.6
CCC(O)(S)CCNC>>CCC(=O)S.CCNC,90.8,7.8
C=C1[C]NO1.O=C=C(F)S>>C=C1ONC1SC(F)=C=O,0.7,-58.8
C=C1[C]NO1.O=C=C(F)S>>C=C1ON/C1=C(/F)S.[C-]#[O+],7.9,-69.5